Easiest reactions found, calculated (gas phase, no zero-point energy; products apart; closed-shell steps only; from a machine-learned potential)

reactant: OCC/C=C/S
product: OCCC1CS1
barrier: 54.7 ± 2.0 kcal/mol
reaction energy: -3.1 ± 0.4 kcal/mol

reactant: OCC/C=C/S
product: OCCCC=S
barrier: 60.1 ± 0.4 kcal/mol
reaction energy: 0.4 ± 0.4 kcal/mol

reactant: OCC/C=C/S
product: C=C/C=C/S.O
barrier: 69.1 ± 0.4 kcal/mol
reaction energy: 8.2 ± 0.4 kcal/mol

reactant: OCC/C=C/S
product: SC1CCCO1
barrier: 70.7 ± 0.5 kcal/mol
reaction energy: -10.4 ± 0.4 kcal/mol

reactant: OCC/C=C/S
product: SCC1CCO1
barrier: 71.1 ± 0.4 kcal/mol
reaction energy: 8.4 ± 0.4 kcal/mol

reactant: OCC/C=C/S
product: OC/C=C/C=S.[H][H]
barrier: 76.7 ± 0.4 kcal/mol
reaction energy: 31.2 ± 0.4 kcal/mol


reactant: CC12CCN(C1)SC2
product: CC1(CS)CC=NC1
barrier: 56.3 ± 2.1 kcal/mol
reaction energy: -2.7 ± 0.6 kcal/mol

reactant: CC12CCN(C1)SC2
product: C=C1CCN(SC)C1
barrier: 104.7 ± 0.6 kcal/mol
reaction energy: 16.6 ± 0.6 kcal/mol

reactant: CC12CCN(C1)SC2
product: C=C1CSN(CC)C1
barrier: 107.3 ± 0.6 kcal/mol
reaction energy: 17.5 ± 0.6 kcal/mol


reactant: C[C@@]12CC[C@]1(F)[C@H]2S
product: C=C(C)C(S)C(=C)F
barrier: 51.4 ± 0.6 kcal/mol
reaction energy: -13.3 ± 0.6 kcal/mol

reactant: C[C@@]12CC[C@]1(F)[C@H]2S
product: CC1=CCC1(F)CS
barrier: 66.9 ± 0.6 kcal/mol
reaction energy: -11.7 ± 0.6 kcal/mol


reactant: FC12CCC1=CSCP2Cl
product: C=PCl.FC1=C(C=S)CC1
barrier: 48.8 ± 0.8 kcal/mol
reaction energy: 41.2 ± 0.7 kcal/mol

reactant: FC12CCC1=CSCP2Cl
product: Cl.FC12CCC1=CSC=P2
barrier: 66.4 ± 0.7 kcal/mol
reaction energy: 32.6 ± 0.7 kcal/mol

reactant: FC12CCC1=CSCP2Cl
product: FC1=C(CS/C=P\Cl)CC1
barrier: 80.6 ± 0.7 kcal/mol
reaction energy: 19.1 ± 0.7 kcal/mol